Isomers by computed energy, kcal/mol (electronic energies, gas phase; best shapes found; from a machine-learned potential, ±0.6 kcal/mol)

isomer,energy
CNC(O)=C=N,0.0
CN[C]/C=N\O,40.6
C[NH+]=C=CN[O-],41.6
CNC#CNO,46.6
C=[NH+]/[C-]=C/NO,66.7

isomer,energy
C=C1CCCC1(N)O,0.0
C=CC(N)(O)C(=C)C,17.8
C=C1C[C@H](C)[C@@]1(N)O,18.5

isomer,energy
CC1=N[C@H](N)[C@@]1(O)Cl,0.0
CC(=N\O)/C(Cl)=C/N,19.7
CC(=N\O)/C(Cl)=C\N,20.1
CC1=C(Cl)[NH2+]C(O)[N-]1,20.9
C[C@]1(O)N2[C@H](N)[C@@]21Cl,25.3
CC1=C(Cl)C(N)N1O,42.4

isomer,energy
C=CNC1(Br)C(=C)CNC1=O,0.0
C=C1NC(Br)C(=C)CNC1=O,1.4
C=C1N[C@]2(Br)C(=C)CN[C@]12O,26.7
C=C1NC(Br)(C(=C)CN)C1=O,30.8